Calculated reactions, lowest barriers found (gas phase, electronic energies; reactants and products apart; closed-shell steps only; from a machine-learned potential)

Reactant: C#N.C1=CC(Cc2ccccc2)CC1
Product: N=CC1C=C(Cc2ccccc2)CC1
Barrier: 37.0 ± 1.0 kcal/mol
Reaction energy: -11.8 ± 1.0 kcal/mol

Reactant: C#N.C1=CC(Cc2ccccc2)CC1
Product: C=NC1C=C(Cc2ccccc2)CC1
Barrier: 42.4 ± 1.0 kcal/mol
Reaction energy: -4.6 ± 1.0 kcal/mol

Reactant: C#N.C1=CC(Cc2ccccc2)CC1
Product: N=C[C@@H]1C=C=CC=C1C[C@@H]1C=CCC1
Barrier: 102.6 ± 1.1 kcal/mol
Reaction energy: 67.1 ± 1.0 kcal/mol

Reactant: C#N.C1=CC(Cc2ccccc2)CC1
Product: N=C[C@@H]1C=C=C(C[C@@H]2C=CCC2)C=C1
Barrier: 104.4 ± 1.1 kcal/mol
Reaction energy: 67.1 ± 1.0 kcal/mol

* * *

Reactant: N.N#Cc1ccc(C2C=CCC2)cc1
Product: N=C(N)c1ccc(C2C=CCC2)cc1
Barrier: 55.7 ± 1.0 kcal/mol
Reaction energy: -9.6 ± 1.0 kcal/mol

* * *

Reactant: C1=CCCC1.CO
Product: COC1CCCC1
Barrier: 51.6 ± 0.3 kcal/mol
Reaction energy: -16.0 ± 0.3 kcal/mol

Reactant: C1=CCCC1.CO
Product: C[C@@H]1CCC[C@@H]1O
Barrier: 81.3 ± 0.3 kcal/mol
Reaction energy: -27.6 ± 0.3 kcal/mol

Reactant: C1=CCCC1.CO
Product: OCC1CCCC1
Barrier: 94.6 ± 0.3 kcal/mol
Reaction energy: -24.1 ± 0.3 kcal/mol

* * *

Reactant: Br.C1=CC(C2CC2)CC1
Product: Br[C@@H]1CCC[C@@H]1C1CC1
Barrier: 27.4 ± 0.6 kcal/mol
Reaction energy: -20.9 ± 0.7 kcal/mol

* * *

Reactant: C#CC1C=CCC1.CNC
Product: C#C[C@@H]1CC[C@H](N(C)C)C1
Barrier: 46.7 ± 0.7 kcal/mol
Reaction energy: -19.6 ± 0.7 kcal/mol

* * *

Reactant: C#CNN(C)O
Product: C=C=N.CN=O
Barrier: 28.6 ± 0.5 kcal/mol
Reaction energy: -9.5 ± 0.4 kcal/mol

Reactant: C#CNN(C)O
Product: C=C=N.C=NO
Barrier: 32.2 ± 0.5 kcal/mol
Reaction energy: -22.4 ± 0.4 kcal/mol

Reactant: C#CNN(C)O
Product: C#CN.CN=O
Barrier: 52.5 ± 0.4 kcal/mol
Reaction energy: 4.6 ± 0.4 kcal/mol

* * *

Reactant: CC1C=CCC1.P
Product: C[C@@H]1CCC[C@@H]1P
Barrier: 44.1 ± 0.5 kcal/mol
Reaction energy: -21.6 ± 0.5 kcal/mol

Reactant: CC1C=CCC1.P
Product: C[C@@H]1CC[C@H](P)C1
Barrier: 44.7 ± 0.5 kcal/mol
Reaction energy: -22.7 ± 0.5 kcal/mol

Reactant: CC1C=CCC1.P
Product: C[C@@H]1CC[C@@H](P)C1
Barrier: 44.9 ± 0.5 kcal/mol
Reaction energy: -22.7 ± 0.5 kcal/mol

Reactant: CC1C=CCC1.P
Product: C[C@@H]1CCC[C@H]1P
Barrier: 45.9 ± 0.5 kcal/mol
Reaction energy: -23.2 ± 0.5 kcal/mol

* * *

Reactant: C/C=C/ONC.O=c1oscc1O
Product: CC[C@@H](ONC)[C@H]1SOC(=O)C1=O
Barrier: 22.7 ± 0.9 kcal/mol
Reaction energy: -19.5 ± 0.9 kcal/mol

Reactant: C/C=C/ONC.O=c1oscc1O
Product: C=C[C@@H](ONC)[C@]1(O)OSC=C1O
Barrier: 47.8 ± 0.9 kcal/mol
Reaction energy: 6.4 ± 0.9 kcal/mol

Reactant: C/C=C/ONC.O=c1oscc1O
Product: CNO[C@@H]1[C@@H](C)OC2=C(O)[C@@H]1SO2
Barrier: 70.1 ± 0.9 kcal/mol
Reaction energy: 50.5 ± 0.9 kcal/mol